Easiest reactions found, calculated (gas phase, no zero-point energy; relative to separate molecules; products apart, ions in contact; closed-shell steps only; from a machine-learned potential)

reaction, barrier, reaction energy (kcal/mol)
OC1OC2=CCC(O)(O)N1O2>>O=C=CCC(O)(O)/[N+]([O-])=C\O,11.6 ± 0.8,-19.9 ± 0.8
OC1OC2=CCC(O)(O)N1O2>>C=CC(=O)OC(O)N=C(O)O,15.7 ± 0.8,-85.8 ± 0.8
C=C(C=S)C(CC)(CC)NC>>C=C(C=S)/C(CC)=N/C.CC,99.1 ± 0.8,10.5 ± 0.8
C=C(C#N)CC([O-])CN>>[CH-]=C(C#N)CC(O)CN,11.7 ± 0.6,10.1 ± 0.6
C=C(C#N)CC([O-])CN>>C=C(C#N)[CH-]C(O)CN,34.1 ± 0.6,4.3 ± 0.6
C=C(C#N)CC([O-])CN>>C=C([O-])C#N.C=CCN,45.5 ± 0.7,-4.0 ± 0.6
C=C(C#N)CC([O-])CN>>C=C(C#N)CC(O)[CH-]N,46.9 ± 0.6,34.7 ± 0.6
C=C(C#N)CC([O-])CN>>C=C=C.NCC=O.[C-]#N,58.8 ± 0.6,38.9 ± 0.6
NC(NO)SN(N)C#CCl>>NC(=S)NO.NN=C=CCl,34.2 ± 0.7,-31.8 ± 0.7
NC(NO)SN(N)C#CCl>>NC([S-])NO.[NH2+]=NC#CCl,38.9 ± 2.1,23.4 ± 0.7
NC(NO)SN(N)C#CCl>>N=C(N)SN(N)C#CCl.O,64.3 ± 0.7,-35.2 ± 0.7
NC(NO)SN(N)C#CCl>>NN(C#CCl)SC(N)(N)O,72.9 ± 0.7,-42.5 ± 0.7
COC(=O)C(Cl)CCC(F)(F)F>>COC(=O)/C=C/CC(F)(F)F.Cl,62.7 ± 0.8,14.6 ± 0.8
COC(=O)C(Cl)CCC(F)(F)F>>COC(=O)C(Cl)CC=C(F)F.F,75.8 ± 0.8,31.1 ± 0.8
COC(=O)C(Cl)CCC(F)(F)F>>CO[C@]1(O)[C@H](C(F)(F)F)C[C@H]1Cl,84.8 ± 0.9,27.8 ± 0.8
ClCCCc1ccccc1>>C=CCc1ccccc1.Cl,61.8 ± 0.7,20.2 ± 0.7
ClCCCc1ccccc1>>C=C1C=CC=CC1.C=CCl,78.4 ± 0.7,58.5 ± 0.7
ClCCCc1ccccc1>>ClCC1CC12C=CCC=C2,90.0 ± 0.8,40.8 ± 0.7
ClCCCc1ccccc1>>ClCCC=C1C=CCC=C1,102.6 ± 0.7,28.1 ± 0.7
C[Si](C)(C)C(Cl)CCCl>>C[Si](C)(C)/C=C/CCl.Cl,55.4 ± 0.6,18.8 ± 0.6
C[Si](C)(C)C(Cl)CCCl>>C[Si](C)(C)/C=C\CCl.Cl,58.7 ± 0.6,20.6 ± 0.6
C[Si](C)(C)C(Cl)CCCl>>CC(CCCl)[Si](C)(C)Cl,60.1 ± 0.6,-28.7 ± 0.6
C[Si](C)(C)C(Cl)CCCl>>C=CC(Cl)[Si](C)(C)C.Cl,63.3 ± 0.6,19.4 ± 0.6
C[Si](C)(C)C(Cl)CCCl>>C[Si](C)(C)CC(Cl)CCl,67.3 ± 0.6,-0.5 ± 0.6
C[Si](C)(C)C(Cl)CCCl>>C[Si](C)(C)C(CCl)CCl,77.2 ± 0.6,2.6 ± 0.6
C[Si](C)(C)C(Cl)CCCl>>C[Si](C)(C)Cl.ClC1CC1,93.6 ± 2.1,-0.3 ± 0.6
C=CC(N)CO.N=NC(=S)C=O>>N[C@H](CO)[C@@H]1CNN=C(C=O)S1,8.8 ± 0.8,-54.1 ± 0.8
C=CC(N)CO.N=NC(=S)C=O>>N[C@H](CO)[C@H]1CNN=C(C=O)S1,13.4 ± 0.8,-53.9 ± 0.8
C=CC(N)CO.N=NC(=S)C=O>>N=NC(=S)C(O)C/C=C(\N)CO,25.5 ± 0.9,-23.8 ± 0.8
C=CC(N)CO.N=NC(=S)C=O>>C=C[C@H](N)CO[C@H](O)C(=S)N=N,36.3 ± 0.8,-12.6 ± 0.8
CCC(Cl)CCl>>C/C=C/CCl.Cl,60.1 ± 0.4,19.2 ± 0.4
CCC(Cl)CCl>>CC/C=C/Cl.Cl,60.5 ± 0.4,20.6 ± 0.4
CCC(Cl)CCl>>CC/C=C\Cl.Cl,61.1 ± 0.4,20.1 ± 0.4
CCC(Cl)CCl>>C=C(Cl)CC.Cl,66.0 ± 0.4,18.2 ± 0.4
CCC(Cl)CCl>>CC(CCl)CCl,76.8 ± 0.4,0.3 ± 0.4
CN1CC12CC(=C=S)C2=O>>C=NCC1=C(O)C(=C=S)C1,43.0 ± 0.7,2.9 ± 0.7
CN1CC12CC(=C=S)C2=O>>C/N=C1\CC(=O)C(=C=S)C1,58.9 ± 2.1,-37.4 ± 0.7
CN1CC12CC(=C=S)C2=O>>C=NC[C@]12C[C@@]1(C=S)C2=O,68.8 ± 0.7,8.4 ± 0.7
CN1CC12CC(=C=S)C2=O>>CNCC1=CC(=C=S)C1=O,71.3 ± 0.7,-3.3 ± 0.7
CN1CC12CC(=C=S)C2=O>>C/N=C1/CC(=S)C(=C=O)C1,74.0 ± 2.1,-39.1 ± 0.7
CN1CC12CC(=C=S)C2=O>>CN1CC1(C=O)C=C=C=S,76.6 ± 2.1,13.8 ± 0.7
CN1CC12CC(=C=S)C2=O>>[CH]N(C)C1=C(O)C(=C=S)C1,76.9 ± 0.7,36.5 ± 0.7
CN1CC12CC(=C=S)C2=O>>CN1C/C1=C\C(=C=O)C=S,77.6 ± 0.8,5.1 ± 0.7
CC1CC=NN1.NCC#COCl>>CC1CC#[N+]N1.NCC=C=O.[Cl-],27.1 ± 2.2,15.0 ± 2.2
CCC(Cl)C(F)(F)F>>C/C=C/C(F)(F)F.Cl,66.5 ± 0.6,16.4 ± 0.6
CCC(Cl)C(F)(F)F>>C/C=C\C(F)(F)F.Cl,68.1 ± 0.6,18.6 ± 0.6
CCC(Cl)C(F)(F)F>>CCC(F)C(F)(F)Cl,74.5 ± 0.6,11.8 ± 0.6
CCC(Cl)C(F)(F)F>>CCC(Cl)=C(F)F.F,78.5 ± 0.6,31.9 ± 0.6
CCC(Cl)C(F)(F)F>>CC(CCl)C(F)(F)F,85.8 ± 0.6,-2.5 ± 0.6
CCC(Cl)C(F)(F)F>>CCC(F)(Cl)C(F)F,114.8 ± 0.6,10.4 ± 0.6